Isomers by computed energy, kJ/mol (electronic energies, gas phase; best shapes found; from a machine-learned potential, ±2 kJ/mol)

NC1(O)CCNCC1=O  0
C=CC(N)(O)C(=O)CN  60
C[C@H]1[C@H](N)C(=O)[C@]1(N)O  62
C[C@H]1O[C@]1(N)C(=O)CN  100

C=C1NCNCN1  0
NCNC1=NCC1  28
C=N/C(C)=N\CN  28
C=NC(=C)NCN  45
C=NC(=C)[N-]C[NH3+]  243